Computed reactions and barriers (electronic energies, gas phase; reactants and products apart; from a machine-learned potential)

reactant: BrC1([CH:2]=[S:1])CN1.C[C:3]#C[CH2:4]BO
product: C[C:3](=C=[CH:4]BO)[S:1][CH2:2]C1(Br)CN1
bonds: broken C4–H5; formed S1–C3, C2–H5
reaction energy: -24 ± 1 kcal/mol
barrier: 18 ± 1 kcal/mol

reactant: CC#CC[BH:5]O.S=C[C:1]1([Br:2])[CH2:3][NH:4]1
product: CC#CC[BH-:5](O)/[NH+:4]=[C:1](/C=S)[CH2:3][Br:2]
bonds: broken C1–Br2, C3–N4; formed Br2–C3, N4–B5
reaction energy: -27 ± 1 kcal/mol
barrier: 53 ± 1 kcal/mol

reactant: C1SS[CH2:2]C1=[CH2:1].SC1SC[C:4]1=[S:3]
product: S[C@@H]1SC[C@@:4]1([CH2:1]C1=[CH:2]SSC1)[SH:3]
bonds: broken C2–H5; formed C1–C4, H5–S3
reaction energy: -22 ± 1 kcal/mol
barrier: 21 ± 1 kcal/mol

reactant: C1SSC[C:2]1=[CH2:1].S=C1CSC1[SH:3]
product: S=C1CSC1[S:3][C:2]1([CH3:1])CSSC1
bonds: broken S3–H4; formed C1–H4, C2–S3
reaction energy: -24 ± 1 kcal/mol
barrier: 44 ± 1 kcal/mol

reactant: C1SSC[C:2]1=[CH2:1].S=C1CSC1[SH:3]
product: S=C1CSC1[S:3][CH2:1][CH:2]1CSSC1
bonds: broken S3–H4; formed C1–S3, C2–H4
reaction energy: -24 ± 1 kcal/mol
barrier: 53 ± 2 kcal/mol

reactant: C[NH:1]C(C(N)CCl)=[C:2]=C=O
product: C/[N:1]=C(\C(N)CCl)[CH:2]=C=O
bonds: broken N1–H3; formed C2–H3
reaction energy: 2 ± 1 kcal/mol
barrier: 47 ± 1 kcal/mol

reactant: C[NH:1]C(=C=C=O)[CH:2](N)CCl
product: C[NH2+:1]/C(C#C[O-])=[C:2](\N)CCl
bonds: broken C2–H3; formed N1–H3
reaction energy: 30 ± 1 kcal/mol
barrier: 79 ± 1 kcal/mol

reactant: CNC(=C=C=[O:1])[CH:2](N)CCl
product: CN/C(C#C[OH:1])=[C:2](\N)CCl
bonds: broken C2–H3; formed O1–H3
reaction energy: 28 ± 1 kcal/mol
barrier: 85 ± 1 kcal/mol

reactant: CNC(C(N)[CH2:3]Cl)=[C:1]=[C:2]=O
product: CNC1=[CH:1][C:2](=O)[C@H:3](Cl)[C@H]1N
bonds: broken C3–H4; formed C1–H4, C2–C3
reaction energy: -30 ± 1 kcal/mol
barrier: 94 ± 1 kcal/mol

reactant: C[NH:1][C:2](=C=C=O)[CH:3](N)CCl
product: C[N:1]=[C:2]=C=C=O.N[CH2:3]CCl
bonds: broken N1–H4, C2–C3; formed C3–H4
reaction energy: 25 ± 1 kcal/mol
barrier: 99 ± 1 kcal/mol

reactant: CCC[N:3]([CH:2](C)C=[CH2:1])[CH3:4]
product: C/[CH:2]=C/[CH3:1].CCC[N:3]=[CH2:4]
bonds: broken C2–N3, C4–H5; formed C1–H5
reaction energy: 11 ± 1 kcal/mol
barrier: 55 ± 1 kcal/mol

reactant: C=[CH:1]C(C)[N:2](C)CCC
product: C=[C-:1]C(C)[NH+:2](C)CCC
bonds: broken C1–H3; formed N2–H3
reaction energy: 63 ± 1 kcal/mol
barrier: 66 ± 1 kcal/mol

reactant: C=CC(C)[N:1](C)[CH2:2][CH2:3]C
product: C=CC(C)[NH:1]C.C[CH:3]=[CH2:2]
bonds: broken N1–C2, C3–H4; formed N1–H4
reaction energy: 18 ± 1 kcal/mol
barrier: 70 ± 1 kcal/mol

reactant: C=CC(C)N(C)[CH2:1][CH2:2][CH3:3]
product: C=CC(C)N(C)[CH3:1].[CH2:2]=[CH2:3]
bonds: broken C1–C2, C3–H4; formed C1–H4
reaction energy: 26 ± 1 kcal/mol
barrier: 82 ± 1 kcal/mol

reactant: CC(N(C)C[CH2:3]C)[CH:2]=[CH2:1]
product: C[C@H]1N(C)C[C@H:3](C)[C@@H:2]1[CH3:1]
bonds: broken C3–H4; formed C1–H4, C2–C3
reaction energy: -22 ± 1 kcal/mol
barrier: 91 ± 1 kcal/mol